[R]CC(=O)F with dimethylamine (addition): calculated barriers against R (electronic energies, gas phase; relative to separate molecules; lowest routes found; machine-learned potential, ±3 kJ/mol)

R = ethyl: CCCC(=O)F.CNC → CCCC(O)(F)N(C)C

| R | barrier (kJ/mol) | reaction energy (kJ/mol) |
|---|---|---|
| carbamoyl | 93 | -49 |
| carboxy | 101 | -56 |
| acetoxy | 105 | -33 |
| 2-thienyl | 108 | -41 |
| H | 110 | -33 |
| hydroxymethyl | 111 | -29 |
| methylthio | 114 | -41 |
| ethyl | 114 | -25 |
| difluoromethyl | 114 | -28 |
| dimethylamino | 115 | -43 |
| tert-butyl | 116 | -21 |
| acetamido | 124 | -37 |
| trimethylsilyl | 135 | -15 |